Isomers by computed energy, kJ/mol (gas phase, electronic energies; best shapes found; ±2 kJ/mol)

| isomer | energy |
|---|---|
| CCC(=CC#N)CC | 0 |
| C/C=C(\CC)CC#N | 13 |
| CCC1(CC#N)CC1 | 39 |
| N=C1CCC2(CC2)C1 | 52 |
| CC[C@@]12CC(=N)[C@@H]1C2 | 129 |
| CC1C(=N)CC12CC2 | 136 |